[R]C(O)CC(C)=O (loss of methane): computed barriers against R (gas phase, no zero-point energy; products apart; closed-shell steps only; lowest routes found)

R = difluoromethyl: CC(=O)CC(O)C(F)F → C.O=C1CC(C(F)F)O1

| R | barrier (kcal/mol) | reaction energy (kcal/mol) |
|---|---|---|
| fluoromethyl | 84.7 ± 0.6 | +11.4 ± 0.6 |
| methylthio | 85.0 ± 0.6 | +12.2 ± 0.6 |
| trifluoromethyl | 85.1 ± 0.7 | +13.8 ± 0.7 |
| difluoromethyl | 85.7 ± 0.7 | +14.1 ± 0.6 |
| methoxy | 86.0 ± 0.3 | +13.3 ± 0.3 |
| trimethylsilyl | 86.4 ± 0.7 | +10.4 ± 0.7 |
| aminomethyl | 86.5 ± 0.6 | +12.0 ± 0.6 |
| ethyl | 86.6 ± 0.3 | +10.8 ± 0.3 |
| H | 86.7 ± 0.3 | +12.1 ± 0.2 |
| cyclopropyl | 86.8 ± 0.4 | +10.9 ± 0.4 |
| acetyl | 89.2 ± 0.4 | +14.9 ± 0.4 |
| dihydroxyboryl | 93.3 ± 0.7 | +12.1 ± 0.6 |